Calculated relative energies of isomers, kcal/mol (electronic energies, gas phase; best shapes found; machine-learned potential, ±0.7 kcal/mol)

CC/N=C(\F)NC(O)C=O < C/C=N\[C@](N)(F)[C@@H](O)C=O < C/C=N\[C@@]1(F)N[C@@H](O)[C@@H]1O
0.0, 7.8, 20.8